Computed reactions, easiest found (gas phase, electronic energies; reactants and products apart; from a machine-learned potential)

Reactions of CC1=C2CC(O)(CC1)O2
  C=C(O)CCC(C)=C=O   barrier 1.14 ± 0.02 eV; ΔE -1.51 ± 0.02 eV
  C=C1O[C@]2(O)CC[C@]12C   barrier 1.17 ± 0.09 eV; ΔE -1.06 ± 0.02 eV

* * *

Reactions of PC1(Cl)CC=NN1
  Cl.Pc1ccn[nH]1   barrier 0.83 ± 0.02 eV; ΔE -0.40 ± 0.02 eV
  Cl.PC1=NN=CC1   barrier 0.94 ± 0.02 eV; ΔE +0.68 ± 0.02 eV
  PC1(Cl)C[C]NN1   barrier 3.30 ± 0.02 eV; ΔE +1.71 ± 0.02 eV

* * *

Reactions of C/C(N)=C(\O)S.Cc1coc(Cl)n1
  C[C@H]1N=C(Cl)O[C@@H]1[C@](C)(N)C(O)=S   barrier 0.95 ± 0.04 eV; ΔE -1.20 ± 0.04 eV

* * *

Reactions of CCC(=N)CBr.CCC1C=C1N
  CC[C@H]1C(=N)[C@@H]1[C@](N)(CC)CBr   barrier 0.97 ± 0.04 eV; ΔE -1.49 ± 0.04 eV
  C/C=C(\CBr)N[C@H]1[C@H](N)[C@@H]1CC   barrier 1.36 ± 0.04 eV; ΔE -1.58 ± 0.04 eV
  CCC1=C(N)[C@H]1N[C@H](CC)CBr   barrier 1.37 ± 0.04 eV; ΔE -0.71 ± 0.04 eV
  CC[C@H]1C=C1N[C@@](N)(CC)CBr   barrier 1.87 ± 0.04 eV; ΔE -0.72 ± 0.04 eV